Easiest reactions found, calculated (electronic energies, gas phase; products apart; ±0.03 eV)

product, barrier, reaction energy (eV)

# C[C@@H]1C[C@H](OCC#N)O1
C=CC.N#CCOC=O	2.21	-0.05
C=C=N.CC1CC(=O)O1	2.65	0.36